Computed reactions, easiest found (gas phase, no zero-point energy; reactants and products apart; machine-learned potential)

reaction, barrier, reaction energy (kJ/mol)
CC1=CC(O)O1.Cn1onc(SN)c1=S -> CN1ON=C(SN)[C@]12S[C@]1(C)O[C@@H](O)[C@@H]12 | 142 ± 4 | -49 ± 4
CC1=CC(O)O1.Cn1onc(SN)c1=S -> CN1ON=C(SN)[C@H]1S[C@]1(C)C=C(O)O1 | 217 ± 5 | +8 ± 4
CC1=CC(O)O1.Cn1onc(SN)c1=S -> CN1ON=C(SN)[C@]1(S)[C@]1(C)C=C(O)O1 | 241 ± 4 | +2 ± 5
C=C(O)/N=C\Cl -> OC1=NC(Cl)C1 | 171 ± 2 | -16 ± 2
C=C(O)/N=C\Cl -> C=C=O.N=CCl | 184 ± 2 | +51 ± 2
C=C(O)/N=C\Cl -> Cl.[C-]#[N+]C(=C)O | 185 ± 2 | +85 ± 2
C=C(O)/N=C\Cl -> C=C=NC(O)Cl | 258 ± 2 | +39 ± 2
C=C(O)/N=C\Cl -> C#N.C=C(O)Cl | 318 ± 2 | +40 ± 2